Calculated barriers (electronic energies, gas phase; closed-shell steps only; from a machine-learned potential)

Reactions of CC1CC1=C=C(F)Cl
- C=CCC#CC(F)Cl: Ea = 1.76 ± 0.03 eV
- C=C1/C(=C(/F)Cl)C1C: Ea = 1.84 ± 0.09 eV
- C=C(C#CF)C(C)Cl: Ea = 2.19 ± 0.09 eV
- C=CCC=C=C(F)Cl: Ea = 2.55 ± 0.02 eV
- CC1C=C1C#CF.Cl: Ea = 3.13 ± 0.02 eV
- CC1=C(C#CCl)C1.F: Ea = 3.45 ± 0.02 eV

Reactions of FC#CSC1=NOC1CCl
- O=N/C(=C\CCl)SC#CF: Ea = 1.69 ± 0.03 eV
- N#CSC#CF.O=CCCl: Ea = 2.40 ± 0.03 eV
- O/N=C(\C=C\Cl)SC#CF: Ea = 2.82 ± 0.03 eV
- C=C1ON=C1SC#CF.Cl: Ea = 3.05 ± 0.03 eV

Reactions of CC[SiH2]O
- CC[SiH]=O.[H][H]: Ea = 2.84 ± 0.01 eV
- CC.O=[SiH2]: Ea = 2.97 ± 0.01 eV
- C=C.O[SiH3]: Ea = 3.16 ± 0.01 eV
- CC=[SiH2].O: Ea = 3.34 ± 0.01 eV
- C1C[SiH2]1.O: Ea = 3.68 ± 0.01 eV
- O[SiH]1CC1.[H][H]: Ea = 3.87 ± 0.01 eV
- C[SiH](C)O: Ea = 4.64 ± 0.09 eV